Isomers by computed energy, kcal/mol (gas phase, no zero-point energy; best shapes found; from a machine-learned potential, ±0.5 kcal/mol)

CC(=O)N(N)CS < C/C(=N\N)OCS < CC1OCSN1N < C/C(=[NH+]\N)OC[S-]
0.0, 17.0, 25.7, 32.4

---

CC1=[NH+]C(C(C)(C)C)C(=O)O1 < CC(=O)/[NH+]=C\C(=O)C(C)(C)C < C/C(O)=N/C(C#[O+])C(C)(C)C
0.0, 33.5, 34.1

---

CC(C)=[N+](C)P[O-] < C=NC(C)(C)OP < [CH2-][N+]1=[PH2]OC1(C)C
0.0, 9.6, 41.8

---

Clc1ccc(Oc2ccccc2)[nH]1 < Clc1ccc([OH+]c2ccccc2)[n-]1 < ClC1=C[C@@H]2[C@H](N1)OC1=C=CC=C[C@H]12
0.0, 58.8, 70.2